Calculated start, saddle point and product (gas phase, electronic energies; ±3 kJ/mol)

COC(C)(O)C#CCS → CC(=O)C#CCS.CO (loss of methanol)

19
reactant, positions in Å
C 1.25 -0.38 1.83
O 0.18 0.55 1.72
C -0.85 0.16 0.86
C -1.81 1.34 0.80
O -1.50 -1.00 1.33
C -0.34 -0.18 -0.48
C 0.10 -0.42 -1.58
C 0.66 -0.71 -2.89
S 2.46 -0.42 -2.98
H 0.88 -1.37 2.09
H 1.89 -0.01 2.62
H 1.81 -0.44 0.89
H -2.66 1.09 0.17
H -1.30 2.21 0.41
H -2.15 1.56 1.81
H -1.88 -0.78 2.19
H 0.54 -1.77 -3.13
H 0.16 -0.13 -3.66
H 2.41 0.87 -2.64

19
transition state, 181 kJ/mol above the reactant
C 1.26 -0.27 1.67
O -0.02 0.30 1.94
C -1.24 0.16 0.75
C -1.83 1.54 0.69
O -1.88 -0.75 1.46
C -0.58 -0.27 -0.47
C -0.03 -0.62 -1.49
C 0.66 -1.04 -2.70
S 2.45 -0.72 -2.63
H 1.17 -1.29 1.31
H 1.82 -0.25 2.60
H 1.77 0.34 0.93
H -2.71 1.50 0.05
H -1.12 2.26 0.27
H -2.13 1.84 1.69
H -0.86 -0.48 2.22
H 0.58 -2.12 -2.83
H 0.24 -0.56 -3.57
H 2.35 0.61 -2.53

19
product, 21 kJ/mol relative to the reactant
C 1.80 -0.01 1.67
O 0.70 0.76 2.11
C -1.73 -0.01 0.60
C -2.21 1.41 0.56
O -1.91 -0.75 1.55
C -1.00 -0.47 -0.57
C -0.36 -0.82 -1.54
C 0.43 -1.23 -2.68
S 2.20 -0.89 -2.45
H 1.50 -0.80 0.99
H 2.36 -0.44 2.50
H 2.46 0.67 1.13
H -2.75 1.60 -0.36
H -1.34 2.06 0.59
H -2.84 1.60 1.42
H 0.07 0.16 2.53
H 0.36 -2.31 -2.83
H 0.08 -0.75 -3.59
H 2.06 0.42 -2.26

Bond lengths, start to saddle to product (Å; atoms in order): O2–C3 1.40, 1.71, 2.96; O5–H16 0.96, 1.29, 2.39; O2–H16 2.49, 1.18, 0.96